Loss of methylamine, calculated barrier and reaction energy (electronic energies, gas phase; products apart; closed-shell steps only; machine-learned potential, ±0.6 kcal/mol)

(barrier, reaction energy; kcal/mol)
C/N=C/C(C)(C)NC → C=C(C)/C=N/C.CN: 63.8, +15.7
CC[C@H](C)[C@H](O)NC → CCC(C)C=O.CN: 38.1, +12.7
CNCN(CN=N)NC → CN.CNC/N=C/N=N: 56.9, -5.6
CC[C@H](C)O[C@H](C)NC → C=COC(C)CC.CN: 74.1, +21.7
NCC1(C(=O)Cl)CCOC1 → CN.O=C(Cl)C1=CCOC1: 68.9, +24.8
CNCNP → C=NP.CN: 49.4, +22.2